Lowest calculated barriers found (gas phase, no zero-point energy; relative to separate molecules; products apart, ions in contact)

COC(NSC)C(=O)S
* COC(NSC)C(O)=S, barrier 33.2 ± 0.6 kcal/mol; reaction energy 3.5 ± 0.6 kcal/mol  ([1,3] hydrogen shift)
* C=S.COC(N)C(=O)S, barrier 65.5 ± 0.7 kcal/mol; reaction energy 17.1 ± 0.6 kcal/mol
* COC(=C=O)NSC.S, barrier 68.1 ± 0.7 kcal/mol; reaction energy 42.5 ± 0.6 kcal/mol  (loss of hydrogen sulfide)
* CO/C(NSC)=C(/O)S, barrier 75.4 ± 0.6 kcal/mol; reaction energy 16.3 ± 0.6 kcal/mol  ([1,3] hydrogen shift)
* COC(=[NH2+])C(=O)S.C[S-], barrier 76.7 ± 0.7 kcal/mol; reaction energy 37.1 ± 2.1 kcal/mol

---

BO.OCOC(F)(F)F
* C=O.[OH2+][BH2-]OC(F)(F)F, barrier 12.8 ± 0.6 kcal/mol; reaction energy 7.4 ± 0.6 kcal/mol
* [OH2+][BH2-]OCOC(F)(F)F, barrier 13.8 ± 0.6 kcal/mol; reaction energy -7.2 ± 0.6 kcal/mol  (addition)
* OBOCOC(F)(F)F.[H][H], barrier 26.8 ± 0.6 kcal/mol; reaction energy -25.9 ± 0.6 kcal/mol
* C=O.O=C(F)F.OBF.[H][H], barrier 33.5 ± 0.6 kcal/mol; reaction energy -7.9 ± 0.6 kcal/mol
* CO.OBOC(F)(F)F, barrier 44.0 ± 0.6 kcal/mol; reaction energy -40.4 ± 0.6 kcal/mol